[R]CC(F)C#C (loss of hydrogen fluoride): computed barriers against R (gas phase, electronic energies; products apart; closed-shell steps only; lowest routes found; machine-learned potential, ±0.6 kcal/mol)

R = trifluoromethoxy: C#CC(F)COC(F)(F)F → C#C/C=C/OC(F)(F)F.F

R,barrier / kcal/mol,reaction energy / kcal/mol
isopropenyl,58,3
H,62,11
aminomethyl,62,9
difluoromethyl,62,11
trifluoromethoxy,66,8